Calculated reactions (gas phase, electronic energies; relative to separate molecules; closed-shell steps only; machine-learned potential)

Start: C=CC(=N)C#N.O=C1C=NO1
* N#CC(=N)C1CN2C=C(O1)O2, barrier 77 ± 1 kcal/mol  ([4+2] cycloaddition)

Start: CC(N)N(C)OC#N
* C=NC(C)N.N=C=O, barrier 18 ± 1 kcal/mol  (loss of isocyanic acid)
* C/N=C(\C)N.N=C=O, barrier 19 ± 1 kcal/mol  (loss of isocyanic acid)
* C/N=C(/C)N.N=C=O, barrier 22 ± 1 kcal/mol  (loss of isocyanic acid)
* C=NC(C)N.N#CO, barrier 39 ± 1 kcal/mol
* CC1NC(=N)ON1C, barrier 55 ± 1 kcal/mol

Start: COC[S-]
* [CH2-]SOC, barrier 46 ± 1 kcal/mol  ([1,2] shift of a group)
* C=O.C[S-], barrier 61 ± 1 kcal/mol  (loss of formaldehyde)
* CO[CH-]S, barrier 63 ± 1 kcal/mol  ([1,2] hydrogen shift)

Start: CC/C(N)=N/C(C)CSC
* C/C=N/C(=N)CC.CSC, barrier 63 ± 1 kcal/mol
* C/C=N\C(=N)CC.CSC, barrier 69 ± 1 kcal/mol
* C.CCC(=N)/N=C\CSC, barrier 70 ± 1 kcal/mol  (loss of methane)
* C=C(C)/N=C(\N)CC.CS, barrier 79 ± 2 kcal/mol  (loss of methanethiol)
* CC=C=NC(C)CSC.N, barrier 90 ± 1 kcal/mol  (loss of ammonia)
* CC.CSCC(C)N=C=N, barrier 99 ± 1 kcal/mol  (loss of ethane)